Loss of methanethiol, calculated reaction energy (gas phase, no zero-point energy; products apart; closed-shell steps only; from a machine-learned potential, ±3 kJ/mol)

reaction energy in kJ/mol
- CSN(O)[C@@]12CO[C@@H]1[C@@H]2N → CS.N[C@H]1[C@H]2OC[C@]21N=O: +57
- C=C(CCS)C(N)SC → C=C(C=N)CCS.CS: +69
- CSC(C)(P)C=S → CC(=P)C=S.CS: +73
- CSC(C)CS → C=CCS.CS: +104
- C=C([C@@H](C)Br)[C@@](S)(CC)SC → C=C(C(=S)CC)C(C)Br.CS: +68
- CSC(C)CS → CC1CS1.CS: +83
- CC/C=C(\Br)[C@@H](C)[C@H](C)SC → C=CC(C)/C(Br)=C/CC.CS: +104
- CSC(C)(S)C=S → CC(=S)C=S.CS: +79
- C=CC(N)(CNC)SC → C=CC(=N)CNC.CS: +69